Isomers by computed energy, kcal/mol (gas phase, no zero-point energy; best shapes found; machine-learned potential, ±0.6 kcal/mol)

isomer,energy
CNC(O)(Cl)C1=NCC1,0.0
CC/C(N=O)=C(/Cl)NC,30.1
CNC(Cl)C1=[N+]([O-])CC1,33.9
CN/C(Cl)=C1\CCN1O,43.4

isomer,energy
C=C1NCCC=C1C,0.0
CCC#C/C=C\CN,33.6
CCC1=C=CCCN1,42.8
CCC1C2=CCCN21,51.2